Computed barriers and reaction energies (electronic energies, gas phase; products apart)

OC/[C:4](Br)=C\[CH2:3][CH2:2]C=[CH2:1]>>OC[C:4](Br)(C=[CH2:3])[CH2:1]C=[CH2:2]
broken C2–C3; formed C1–C4
barrier 145 ± 3 kJ/mol   reaction energy -9 ± 3 kJ/mol

C=CCC/[CH:1]=[C:2](/Br)C[OH:3]>>C=CCC[CH2:1][C:2]1(Br)C[O:3]1
broken O3–H4; formed C1–H4, C2–O3
barrier 315 ± 3 kJ/mol   reaction energy +35 ± 3 kJ/mol

S=[C:2]([NH2:1])[Cl:3]>>S=[C:2]=[NH:1].[ClH:3]
broken N1–H4, C2–Cl3; formed Cl3–H4
barrier 146 ± 1 kJ/mol   reaction energy +34 ± 1 kJ/mol

ClC([NH2:1])=[S:2]>>ClC(=[NH:1])[SH:2]
broken N1–H3; formed S2–H3
barrier 171 ± 1 kJ/mol   reaction energy +39 ± 1 kJ/mol

C=C[NH+:2]1[BH2-][CH:1]1[O:3]C>>C=C[N+:2]1=[CH:1][BH2-]1.C[OH:3]
broken C1–O3, N2–H4; formed O3–H4
barrier 202 ± 2 kJ/mol   reaction energy +108 ± 2 kJ/mol

[BH2-]1[CH:1]([O:4][CH3:5])[NH+:2]1C=[CH2:3]>>[BH2-]([CH:1]=[O:4])/[NH+:2]=C/[CH2:3][CH3:5]
broken C1–N2, O4–C5; formed C3–C5
barrier 236 ± 9 kJ/mol   reaction energy -132 ± 2 kJ/mol

COC1[BH2-:1][NH+:2]1C=[CH2:3]>>COC([BH2:1])/[N:2]=C/[CH3:3]
broken B1–N2, N2–H4; formed C3–H4
barrier 306 ± 2 kJ/mol   reaction energy +20 ± 2 kJ/mol

CO[CH:1]1[BH2-][NH+:2]1C=[CH2:3]>>C/[O+]=[CH:1]/[BH2-]/[N:2]=C/[CH3:3]
broken C1–N2, N2–H4; formed C3–H4
barrier 341 ± 2 kJ/mol   reaction energy +70 ± 2 kJ/mol